Calculated barriers (gas phase, electronic energies; relative to separate molecules; from a machine-learned potential)

Reactant: CC#Cc1ooc(=N)c1N=N
Product: CC#CC(=O)/C([N+]#N)=C(/N)[O-]
Barrier: 21.6 ± 2.2 kcal/mol

Reactant: CC#Cc1ooc(=N)c1N=N
Product: CC#CC1=C=C(N)OO1.N#N
Barrier: 32.7 ± 0.8 kcal/mol

Reactant: CC#Cc1ooc(=N)c1N=N
Product: CC1=C=c2ooc(=N)c2=NN1
Barrier: 48.6 ± 0.8 kcal/mol

Reactant: F[C@H]1C[C@@H]2[C@H](S)[C@@H]21
Product: FC1CC=C(S)C1
Barrier: 48.0 ± 2.1 kcal/mol

Reactant: F[C@H]1C[C@@H]2[C@H](S)[C@@H]21
Product: FC1C=C(S)CC1
Barrier: 48.1 ± 2.1 kcal/mol

Reactant: O=C/C(=C/Cl)OCS
Product: OC1SCO/C1=C\Cl
Barrier: 36.0 ± 0.6 kcal/mol

Reactant: O=C/C(=C/Cl)OCS
Product: C=S.O=CC(=O)CCl
Barrier: 37.6 ± 0.6 kcal/mol

Reactant: O=C/C(=C/Cl)OCS
Product: C=S.O=C/C(O)=C/Cl
Barrier: 45.0 ± 0.6 kcal/mol

Reactant: C=N/C(C)=C/P.N#CC1(Br)C=C1
Product: C=N[C@](C)(C=P)[C@@H]1C[C@]1(Br)C#N
Barrier: 17.0 ± 0.8 kcal/mol

Reactant: C=N/C(C)=C/P.N#CC1(Br)C=C1
Product: C=NC(C)(C=P)/N=C/C1(Br)C=C1
Barrier: 35.3 ± 0.9 kcal/mol

Reactant: C=N/C(C)=C/P.N#CC1(Br)C=C1
Product: C=NC(=C)C(P)C(=N)C1(Br)C=C1
Barrier: 35.6 ± 0.8 kcal/mol